Computed reactant, transition state and product (electronic energies, gas phase; from a machine-learned potential, ±0.6 kcal/mol)

C=C1OCC=C(C(=O)F)O1 → C=CC1(C(=O)F)CC(=O)O1 ([3,3] sigmatropic shift)

15
reactant, positions in Å
C -1.861 0.677 -1.704
C -1.110 0.448 -0.636
O -1.538 -0.246 0.444
C -0.641 -1.271 0.876
C 0.753 -0.749 0.919
C 1.032 0.372 0.250
C 2.345 1.047 0.261
O 2.641 2.052 -0.284
F 3.234 0.361 1.005
O 0.135 1.030 -0.530
H -2.849 0.255 -1.752
H -1.495 1.315 -2.490
H -0.728 -2.139 0.217
H -0.981 -1.555 1.869
H 1.516 -1.240 1.499

15
transition state, 41.5 kcal/mol above the reactant
C -1.515 0.748 -1.316
C -1.294 0.637 0.033
O -1.895 0.026 0.918
C -0.151 -1.025 1.783
C 0.716 -0.954 0.703
C 0.823 0.267 0.060
C 1.793 0.480 -1.043
O 2.592 -0.307 -1.426
F 1.691 1.700 -1.579
O -0.000 1.265 0.411
H -2.416 0.325 -1.730
H -0.911 1.422 -1.900
H -0.476 -1.981 2.167
H -0.309 -0.159 2.399
H 1.178 -1.825 0.264

15
product, -14.4 kcal/mol relative to the reactant
C -1.079 0.388 -0.966
C -1.418 1.313 0.187
O -2.319 1.994 0.532
C 0.304 -1.517 1.592
C 0.547 -1.159 0.335
C 0.253 0.204 -0.192
C 1.431 0.784 -0.948
O 2.353 0.194 -1.392
F 1.281 2.101 -1.139
O -0.214 1.123 0.831
H -1.691 -0.506 -1.021
H -1.020 0.885 -1.929
H 0.524 -2.519 1.928
H -0.104 -0.816 2.305
H 0.978 -1.849 -0.378

Bond lengths, start to saddle to product (Å; atoms in order): O3–C4 1.43, 2.21, 4.51; C1–C6 3.50, 2.76, 1.55


C#CC[C@H](O)[C@@H](O)F → C#CCC(O)C=O.F (loss of hydrogen fluoride)

15
reactant, positions in Å
C -1.286 0.967 -0.691
O -0.775 2.241 -0.556
C -0.499 0.050 0.219
O -1.162 -1.194 0.194
C 0.957 -0.064 -0.229
F -1.157 0.555 -2.004
C 1.669 -1.014 0.622
C 2.186 -1.830 1.345
H -2.351 0.912 -0.463
H -1.334 2.850 -1.043
H -0.533 0.489 1.220
H -0.608 -1.827 0.659
H 1.428 0.917 -0.180
H 0.985 -0.404 -1.263
H 2.674 -2.535 1.970

15
transition state, 45.9 kcal/mol above the reactant
C -1.369 1.077 -0.355
O -0.977 2.300 -0.410
C -0.536 0.057 0.350
O -1.206 -1.173 0.253
C 0.894 0.003 -0.182
F -1.010 0.990 -2.148
C 1.666 -0.969 0.587
C 2.233 -1.805 1.244
H -2.422 0.820 -0.487
H -0.893 2.056 -1.570
H -0.511 0.414 1.390
H -0.646 -1.846 0.652
H 1.342 0.994 -0.109
H 0.864 -0.283 -1.232
H 2.766 -2.527 1.814

15
product, 3.8 kcal/mol relative to the reactant
C -1.017 0.874 -0.654
O -0.425 1.792 -1.177
C -0.376 -0.010 0.386
O -1.222 -1.125 0.525
C 1.048 -0.388 -0.022
F -2.019 3.051 -2.864
C 1.640 -1.252 0.995
C 2.048 -1.979 1.865
H -2.061 0.639 -0.906
H -1.378 2.674 -2.299
H -0.334 0.571 1.316
H -0.808 -1.738 1.140
H 1.635 0.521 -0.147
H 1.021 -0.907 -0.981
H 2.446 -2.610 2.621

Changing bonds at start, saddle and product (Å; atoms numbered as listed): C1–F6 1.38, 1.83, 3.26; O2–H10 0.96, 1.19, 1.72; F6–H10 2.49, 1.22, 0.93


C#C/C(=N\C)[C@@H]1C[C@H]1C → C=C=C(N=C)[C@@H]1C[C@H]1C ([1,5] hydrogen shift)

20
reactant, positions in Å
C -2.677 -1.806 -0.636
C -1.753 -1.028 -0.645
C -0.652 -0.092 -0.585
N -0.087 0.426 -1.605
C -0.541 0.078 -2.935
C -0.171 0.234 0.782
C 0.522 1.557 1.013
C 1.321 0.300 1.026
C 1.877 -0.235 2.316
H -3.491 -2.487 -0.637
H 0.302 -0.331 -3.490
H -1.365 -0.639 -2.952
H -0.849 0.990 -3.446
H -0.774 -0.160 1.586
H 0.335 2.045 1.959
H 0.603 2.195 0.146
H 1.907 0.124 0.134
H 1.200 -0.020 3.143
H 2.020 -1.314 2.270
H 2.838 0.225 2.547

20
transition state, 42.1 kcal/mol above the reactant
C -2.351 -1.512 -1.473
C -1.946 -0.918 -0.402
C -0.766 -0.110 -0.340
N -0.208 0.210 -1.479
C -0.716 -0.047 -2.693
C -0.123 0.260 0.930
C 0.601 1.588 1.024
C 1.385 0.323 1.015
C 2.060 -0.154 2.272
H -3.270 -1.954 -1.814
H 0.001 -0.219 -3.486
H -1.489 -1.354 -2.357
H -1.645 0.445 -2.975
H -0.652 -0.079 1.808
H 0.514 2.128 1.956
H 0.598 2.188 0.126
H 1.882 0.094 0.082
H 1.466 0.109 3.148
H 2.187 -1.237 2.265
H 3.042 0.303 2.383

20
product, 3.5 kcal/mol relative to the reactant
C -2.409 -1.944 -1.127
C -1.527 -1.003 -0.905
C -0.558 -0.140 -0.682
N 0.134 0.500 -1.744
C -0.540 0.898 -2.746
C -0.061 0.169 0.679
C 0.588 1.505 0.958
C 1.421 0.260 0.934
C 1.967 -0.304 2.217
H -3.467 -1.723 -1.188
H -0.015 1.352 -3.577
H -2.108 -2.976 -1.254
H -1.626 0.794 -2.805
H -0.652 -0.262 1.475
H 0.386 1.960 1.917
H 0.681 2.185 0.126
H 2.038 0.139 0.054
H 1.282 -0.105 3.042
H 2.102 -1.384 2.148
H 2.929 0.143 2.467

Changing bonds at start, saddle and product (Å; atoms numbered as listed): C5–H12 1.09, 1.55, 4.44; C1–H12 2.91, 1.24, 1.08